Computed reactant, transition state and product (gas phase, no zero-point energy; ±0.7 kcal/mol)

C/C=C1/CCC1(F)OCBr → CCC1=C(F)CC1.O=CBr

Reactant (Å):
C 2.4 0.2 -0.2
C 1.4 -0.8 0.3
C 0.1 -0.8 0.1
C -1.0 -1.7 0.4
C -1.8 -1.1 -0.8
C -0.8 0.1 -0.7
F -0.3 0.5 -1.9
O -1.4 1.1 -0.1
C -0.6 2.1 0.4
Br -0.2 1.8 2.3
H 2.0 0.9 -0.9
H 3.2 -0.3 -0.7
H 2.8 0.8 0.6
H 1.8 -1.6 0.9
H -0.8 -2.8 0.4
H -1.5 -1.5 1.4
H -1.7 -1.7 -1.7
H -2.8 -0.9 -0.6
H 0.4 2.1 -0.1
H -1.1 3.1 0.4

Transition state (Å), 48.5 kcal/mol above it:
C 2.2 0.7 -0.6
C 1.3 -0.1 0.2
C 0.2 -0.8 -0.3
C -0.8 -1.7 0.4
C -1.8 -1.3 -0.8
C -0.7 -0.3 -1.2
F -0.6 0.4 -2.2
O -1.3 1.3 0.1
C -0.5 1.6 0.9
Br -0.9 1.2 2.9
H 1.6 1.2 -1.4
H 2.9 0.1 -1.1
H 2.8 1.4 -0.1
H 1.8 -0.6 1.1
H -0.6 -2.8 0.3
H -1.2 -1.4 1.4
H -2.0 -2.1 -1.5
H -2.7 -0.8 -0.4
H 0.6 0.9 0.9
H -0.1 2.7 1.0

Product (Å), at 5.7 kcal/mol:
C 2.3 0.8 -0.0
C 1.6 -0.3 0.6
C 0.3 -0.7 -0.0
C -0.8 -1.7 0.4
C -1.5 -1.3 -1.0
C -0.3 -0.4 -1.2
F -0.1 0.4 -2.2
O -2.8 1.5 0.2
C -1.7 1.9 0.3
Br -0.9 2.2 2.1
H 1.7 1.7 -0.0
H 2.5 0.6 -1.1
H 3.2 1.1 0.5
H 2.2 -1.2 0.7
H -0.5 -2.7 0.4
H -1.4 -1.4 1.2
H -1.6 -2.1 -1.7
H -2.5 -0.8 -0.9
H 1.3 -0.0 1.7
H -1.0 2.2 -0.5

Changing bonds at start, saddle and product (Å; atoms numbered as listed): C6–O8 1.40, 2.11, 3.38; C9–H19 1.08, 1.25, 3.84; C2–H19 3.15, 1.48, 1.09